Computed reactions, easiest found (gas phase, no zero-point energy; reactants and products apart; machine-learned potential)

From [O-]/C=C\Oc1ccccc1

| product | barrier (kcal/mol) | reaction energy (kcal/mol) |
|---|---|---|
| O=CCOc1[c-]cccc1 | 34.3 ± 0.4 | 31.4 ± 0.4 |
| O/C=[C-]\Oc1ccccc1 | 93.4 ± 0.5 | 31.6 ± 0.4 |
| O=CCOc1cc[c-]cc1 | 122.1 ± 0.4 | 41.9 ± 0.4 |

* * *

From CBNC(C)=O.CN1[C@H](O)[C@@H]1O

| product | barrier (kcal/mol) | reaction energy (kcal/mol) |
|---|---|---|
| C.CC(=O)NBO[C@@H]1[C@H](O)N1C | 31.4 ± 0.8 | -25.4 ± 0.8 |
| CNC(C=O)[OH+][BH-](C)NC(C)=O | 32.8 ± 0.8 | -25.6 ± 0.8 |